Calculated barriers (gas phase, electronic energies; relative to separate molecules; closed-shell steps only)

**O=C/C=C/B(O)O**
* OB(O)C1C=CO1, activation energy 2.40 ± 0.02 eV  (ring closure (ring of 4))
* O/C=C\C1OB1O, activation energy 2.43 ± 0.02 eV
* C=CC=O.O=BO, activation energy 3.06 ± 0.02 eV
* OB(O)[C@@H]1[C@@H]2O[C@@H]21, activation energy 3.18 ± 0.02 eV
* O=CCC1OB1O, activation energy 3.23 ± 0.02 eV
* OC=C=CB(O)O, activation energy 3.33 ± 0.02 eV  ([1,3] hydrogen shift)
* OB(O)OC1C=C1, activation energy 3.77 ± 0.02 eV
* C#CB(O)O.[C-]#[O+].[H][H], activation energy 3.80 ± 0.02 eV

---

**C=NN(C)C1=NCS1**
* C=NC(=S)N(C)N=C, activation energy 0.89 ± 0.02 eV  (ring opening)

---

**Nc1ccc(-c2ccnc(O)c2)cc1**
* Nc1ccc(-c2cc[nH]c(=O)c2)cc1, activation energy 1.63 ± 0.04 eV  (hydrogen shift)
* N=C1C=CC(c2ccnc(O)c2)=CC1, activation energy 3.55 ± 0.04 eV  (hydrogen shift)

---

**C[Si](C)(C)NCC(=O)O**
* C.C[Si]1(C)NCC(=O)O1, activation energy 2.60 ± 0.03 eV  (loss of methane)
* C[Si](C)(C)N[C@@H]1O[C@@H]1O, activation energy 2.62 ± 0.03 eV
* C[Si](C)(C)N1CC1(O)O, activation energy 2.90 ± 0.03 eV
* CC1(O)CN[Si](C)(C)O1, activation energy 2.97 ± 0.03 eV
* C=N[Si](C)(C)C.O.[C-]#[O+], activation energy 3.20 ± 0.03 eV
* C[Si](C)(C)NC=C(O)O, activation energy 3.20 ± 0.03 eV  ([1,3] hydrogen shift)
* CN[Si](C)(C)C.O=C=O, activation energy 3.35 ± 0.03 eV  (loss of carbon dioxide)
* C.C[Si](C)=NCC(=O)O, activation energy 3.44 ± 0.03 eV  (loss of methane)
* C.C=[Si](C)NCC(=O)O, activation energy 4.19 ± 0.03 eV  (loss of methane)

---

**CO/C(C)=C\CN**
* C=CC(C)(N)OC, activation energy 2.89 ± 0.02 eV  ([1,3] shift of a group)
* CNC/C=C(/C)O, activation energy 3.03 ± 0.02 eV
* C=CC(=C)OC.N, activation energy 3.07 ± 0.02 eV  (loss of ammonia)
* C=C=CCN.CO, activation energy 3.45 ± 0.02 eV  (loss of methanol)
* CO[C@@H](C)[C@H]1CN1, activation energy 3.72 ± 0.02 eV

---

**C=CN(C)C.CS(=O)(=O)OCF**
* C=S(=O)(OCF)OCCN(C)C, activation energy 3.26 ± 0.04 eV  (addition)

---

**CCN=C=CF.COC1(C)N=N1**
* CC[N+]#C[C@@H](F)[C@@](C)(N=[N-])OC, activation energy 2.16 ± 0.09 eV

---

**C=C(Br)/C(Cl)=N/CCO**
* C=C(Br)C1=NCCO1.Cl, activation energy 1.53 ± 0.03 eV  (loss of hydrogen chloride)

---

**CS(=O)(=O)OCCN.O=[N+]([O-])O**
* CS(=O)(=O)OCC[NH2+][O-].O=NO, activation energy 2.23 ± 0.04 eV
* CS(=O)(=O)[O+]([O-])CCN.O=NO, activation energy 3.80 ± 0.04 eV  (substitution at oxygen)

---

**BrC1=NOC2=C1S2.C#CC(=C)NN**
* NNC1=C=C[C@@]23ON=C(Br)[C@]2(C1)S3, activation energy 0.04 ± 0.04 eV  ([4+2] cycloaddition)

---

**C=CNCC(=O)O**
* C/C=[NH+]\CC(=O)[O-], activation energy 1.31 ± 0.02 eV  ([1,6] hydrogen shift)
* CC1NCC(=O)O1, activation energy 1.73 ± 0.02 eV
* C/C=[NH+]\C=C(/[O-])O, activation energy 1.83 ± 0.02 eV  ([1,4] hydrogen shift)
* OC1(O)CC=NC1, activation energy 2.66 ± 0.02 eV
* C/C=N/CC(=O)O, activation energy 2.89 ± 0.02 eV  ([1,3] hydrogen shift)
* C=CN=C.O.[C-]#[O+], activation energy 3.12 ± 0.02 eV
* C=CNC=C(O)O, activation energy 3.32 ± 0.02 eV  ([1,3] hydrogen shift)
* C=CNC.O=C=O, activation energy 3.39 ± 0.02 eV  (loss of carbon dioxide)

---

**C[C@@H]1C[C@H](C(C)(C)O)CCN1**
* C=C(C)[C@@H]1CCN[C@H](C)C1.O, activation energy 2.95 ± 0.03 eV  (loss of water)
* CC(C)=C1CCNC(C)C1.O, activation energy 3.04 ± 0.03 eV  (loss of water)
* CC(C)=O.CC1CCCCN1, activation energy 4.09 ± 0.03 eV  (loss of acetone)